Easiest reactions found, calculated (gas phase, no zero-point energy; products apart; closed-shell steps only; ±0.7 kcal/mol)

{"reactant": "CCC(=N)C(CN)CCO", "reactions_kcal_mol": [{"product": "CC[C@]1(N)NC[C@H]1CCO", "reaction_energy": 10.0, "barrier": 62.7}, {"product": "CC/C(N)=C(/CN)CCO", "reaction_energy": -0.2, "barrier": 71.1, "type": "[1,3] hydrogen shift"}, {"product": "C=CC(CN)C(=N)CC.O", "reaction_energy": 12.4, "barrier": 72.9, "type": "loss of water"}]}